Isomers by computed energy, kcal/mol (gas phase, no zero-point energy; best shapes found; from a machine-learned potential, ±0.6 kcal/mol)

CC(C)(F)S/N=C/CO  0.0
CC(F)CS/N=C/CO  2.8
CC(CF)S/N=C/CO  6.3
CC(F)CSN/C=C/O  10.0

C[C@@H]1[C@H]2NC[C@]1(C)CS2  0.0
CCC1(C)CN=CSC1  5.3
C[C@@H]1C=NC[C@]1(C)CS  10.1
C=N[C@H]1SC[C@H](C)[C@@H]1C  11.2
CC1=CNCC1(C)CS  12.6